Lowest calculated barriers found (electronic energies, gas phase; products apart; from a machine-learned potential)

Start: C=N/N=C1\OCCC1(O)S
* C=N/N=C1\OCCC1=S.O, ΔE = +64 ± 3 kJ/mol, barrier 188 ± 3 kJ/mol  (loss of water)
* C=N/N=C1\OCCC1=O.S, ΔE = +66 ± 3 kJ/mol, barrier 212 ± 3 kJ/mol  (loss of hydrogen sulfide)
* C=N/N=C1\OCC=C1O.S, ΔE = +57 ± 3 kJ/mol, barrier 245 ± 9 kJ/mol  (loss of hydrogen sulfide)
* C=N/N=C(\OCC)C(=O)S, ΔE = +24 ± 3 kJ/mol, barrier 392 ± 3 kJ/mol

Start: CC[SiH]1SCCOC1=S
* CC[SiH]1OCCS1.[C-]#[S+], ΔE = +60 ± 3 kJ/mol, barrier 136 ± 3 kJ/mol
* C=CS[SiH](CC)C(=O)S, ΔE = +23 ± 3 kJ/mol, barrier 224 ± 3 kJ/mol
* CC[Si]1=[S+]CCOC1[S-], ΔE = +203 ± 9 kJ/mol, barrier 224 ± 3 kJ/mol  ([1,2] hydrogen shift)
* CC[SiH](C=S)SCC=O, ΔE = +55 ± 3 kJ/mol, barrier 269 ± 3 kJ/mol
* C=CS[SiH](CC)C(O)=S, ΔE = +23 ± 3 kJ/mol, barrier 282 ± 3 kJ/mol
* C=COC(=S)[SiH](S)CC, ΔE = +51 ± 3 kJ/mol, barrier 307 ± 9 kJ/mol

Start: C=CNC(C=C)Cc1ccccc1
* N=CCC/C=C/Cc1ccccc1, ΔE = -29 ± 4 kJ/mol, barrier 146 ± 4 kJ/mol  ([3,3] sigmatropic shift)
* C[C@@H]1CC=N[C@@H]1Cc1ccccc1, ΔE = -99 ± 4 kJ/mol, barrier 302 ± 4 kJ/mol

Start: C=C(C)[C@@](C)(F)[C@H](C)CO
* C[C@@H]1COC(C)(C)[C@@]1(C)F, ΔE = -55 ± 3 kJ/mol, barrier 225 ± 3 kJ/mol
* C=C(C)C(=C)C(C)CO.F, ΔE = +58 ± 3 kJ/mol, barrier 246 ± 3 kJ/mol  (loss of hydrogen fluoride)
* C[C@@H]1COC[C@@H](C)C1(C)F, ΔE = -57 ± 3 kJ/mol, barrier 284 ± 3 kJ/mol
* C=C(C)C(C)(F)CC.C=O, ΔE = +76 ± 3 kJ/mol, barrier 393 ± 3 kJ/mol  (loss of formaldehyde)

Start: CO/C=C/OCN
* C=N.COCC=O, ΔE = +47 ± 2 kJ/mol, barrier 168 ± 2 kJ/mol

Start: C=CC(S)N/C=C\c1cccs1
* C=CC([S-])[NH2+]/C=C\c1cccs1, ΔE = +101 ± 4 kJ/mol, barrier 153 ± 4 kJ/mol  ([1,3] hydrogen shift)
* C=CC(S)/N=C/C=C1\CC=CS1, ΔE = +66 ± 4 kJ/mol, barrier 155 ± 4 kJ/mol  ([1,5] hydrogen shift)

Start: CC/N=C1\C(=O)\C1=C/OC
* CCN=C=C=COC.[C-]#[O+], ΔE = -61 ± 3 kJ/mol, barrier 129 ± 3 kJ/mol  (retro-[2+1] cycloaddition)

Start: C=CCN/C=C/OC(F)(F)F
* C=CCC(C=N)OC(F)(F)F, ΔE = -39 ± 3 kJ/mol, barrier 174 ± 3 kJ/mol  ([3,3] sigmatropic shift)